Calculated barriers (gas phase, no zero-point energy; relative to separate molecules; closed-shell steps only; from a machine-learned potential)

# C[Si](C)(C)C1C=CCCC1
→ C1=CCCCC1.C=[Si](C)C: activation energy 258 ± 3 kJ/mol
→ C=C.C=C/C=C\[Si](C)(C)C: activation energy 296 ± 3 kJ/mol  (retro-[4+2] cycloaddition)
→ C=CCC/C=C/[Si](C)(C)C: activation energy 374 ± 9 kJ/mol
→ C[C@H]1C=C[C@@H]([Si](C)(C)C)C1: activation energy 592 ± 4 kJ/mol


# C=NC(C=C=O)C(=C)C(C)=N
→ C=N[C@H]1[C@@H]2C(=O)C[C@]12C(C)=N: activation energy 123 ± 3 kJ/mol
→ C=N[C@H]1[C@H]2C(=O)C[C@@]12C(C)=N: activation energy 125 ± 3 kJ/mol
→ C#N.CC(=N)/C(C)=C\C=C=O: activation energy 168 ± 3 kJ/mol  (loss of hydrogen cyanide)
→ C#N.C=C(/C=C\C=O)C(C)=N: activation energy 205 ± 3 kJ/mol  (loss of hydrogen cyanide)


# COO.N/C=C(\S)C=O
→ COOC(N)/C(S)=C\O: activation energy 64 ± 3 kJ/mol  (addition)
→ COOC(O)/C(S)=C/N: activation energy 153 ± 3 kJ/mol  (addition)


# COC1=C(C2=NC2)OC1
→ C=C(OC)C(=O)C1=NC1: activation energy 128 ± 3 kJ/mol  (ring opening)
→ CN1C/C1=C1\OCC1=O: activation energy 257 ± 3 kJ/mol  ([1,5] shift of a group)
→ CN=C=C1OC=C1OC: activation energy 320 ± 3 kJ/mol
→ COC1=CO/C1=C1\CN1: activation energy 354 ± 3 kJ/mol  ([1,5] hydrogen shift)